Calculated reactions, lowest barriers found (gas phase, electronic energies; products apart; closed-shell steps only; from a machine-learned potential, ±0.6 kcal/mol)

CNNC(C)=C=CN
- C=N.CC(=N)/C=C\N: energy change -29.7 kcal/mol; barrier 40.2 kcal/mol
- C=N.CC(=N)/C=C/N: energy change -25.0 kcal/mol; barrier 43.5 kcal/mol
- CNN/C(C)=C/C=N: energy change -19.7 kcal/mol; barrier 44.4 kcal/mol
- CN/N=C(C)/C=C\N: energy change -30.6 kcal/mol; barrier 46.4 kcal/mol